Isomers by computed energy, eV (gas phase, electronic energies; best shapes found)

ClCC1C=CC=C1 < ClC/C=C1/C=CC1 < Cl/C=C\C1C=CC1 < Cl/C=C/C1C=CC1 < ClC[C@@H]1[C@@H]2C=C[C@@H]21
0.00, 1.17 ± 0.02, 1.28 ± 0.02, 1.29 ± 0.02, 2.01 ± 0.02

---

ClC1C=CC=C1 < Cl/C=C1/C=CC1 < Cl[C@H]1[C@H]2C=C[C@@H]12
0.00, 1.10 ± 0.02, 1.98 ± 0.02

---

C[C@@H]1CNN[C@]1(C)O < CC(=O)C(C)CNN < C=C(O)C(C)CNN
0.00, 0.30 ± 0.02, 0.70 ± 0.02

---

C1=CC(c2ccco2)=CC1 < C1=CC(c2ccco2)C=C1 < C1=C[C@H]2[C@@H]1[C@@H]2c1ccco1 < O=CC=C=C[C@@H]1[C@H]2C=C[C@@H]12
0.00, 0.27 ± 0.02, 2.22 ± 0.02, 3.60 ± 0.02

---

C#CC(=O)CC(C)=O < C#C/C(O)=C\C(C)=O < CC1=CC(O)=C=CO1
0.00, 0.20 ± 0.01, 0.34 ± 0.01

---

C[C@@]1(O)N[C@]1(C)C(=O)O < CC1=C(O)ONC1(C)O < CC(=O)/C(C)=C(/O)ON < CC(=C=O)C(C)(O)NO < CC1=C(O)[NH+]([O-])C1(C)O
0.00, 1.62 ± 0.03, 1.80 ± 0.03, 2.11 ± 0.03, 2.85 ± 0.03